Calculated reactions (gas phase, no zero-point energy; relative to separate molecules; ±0.8 kcal/mol)

{"reactant": "CC1=CN1N.CNCC1=[O+][BH2-]1", "reactions_kcal_mol": [{"product": "[BH2-]=C([O-])C[NH+](C)C1(C)C=[N+]1N", "barrier": 19.2}]}